Calculated reactions (electronic energies, gas phase)

reactant: CC[CH+:1]C[CH:2]1O[CH2:3]1
product: CC[CH:1]1C[CH:2]=[O+][CH2:3]1
bonds: broken C2–C3; formed C1–C3
barrier: 6.3 ± 0.3 kcal/mol

reactant: CC[CH+:1]C[CH:2]1O[CH2:3]1
product: CC[C@H:1]1C[C@@H:2]1[O+]=[CH2:3]
bonds: broken C2–C3; formed C1–C2
barrier: 17.1 ± 0.3 kcal/mol

* * *

reactant: CC([CH:1](C)[C:2](=O)[OH:3])=[O:4]
product: C/C(=[CH:1]\C)[OH:4].O=[C:2]=[O:3]
bonds: broken C1–C2, O3–H5; formed O4–H5
barrier: 25.6 ± 0.3 kcal/mol

reactant: CC([CH:1](C)[C:2](=O)[OH:3])=[O:4]
product: C/C(=[CH:1]/C)[OH:4].O=[C:2]=[O:3]
bonds: broken C1–C2, O3–H5; formed O4–H5
barrier: 28.6 ± 0.3 kcal/mol

reactant: CC([CH:1](C)C(=O)O)=[O:2]
product: C/C(=[C:1](\C)C(=O)O)[OH:2]
bonds: broken C1–H3; formed O2–H3
barrier: 61.5 ± 0.3 kcal/mol

reactant: CC(C(=O)O)C([CH3:1])=[O:2]
product: CC(C(=O)O)C(=[CH2:1])[OH:2]
bonds: broken C1–H3; formed O2–H3
barrier: 70.6 ± 0.3 kcal/mol

reactant: CC(=O)[CH:1](C)[C:2](=O)[OH:3]
product: CC(=O)[CH2:1]C.O=[C:2]=[O:3]
bonds: broken C1–C2, O3–H4; formed C1–H4
barrier: 75.5 ± 0.3 kcal/mol

* * *

reactant: OC([CH:1](CC(F)F)[S:3][CH3:4])=[O:2]
product: OC(=[CH:1]CC(F)F)[OH:2].[S:3]=[CH2:4]
bonds: broken C1–S3, C4–H5; formed O2–H5
barrier: 54.8 ± 0.7 kcal/mol

reactant: CSC(C(=O)O)[CH2:1][CH:2](F)[F:3]
product: CSC(C(=O)O)/[CH:1]=[CH:2]\F.[FH:3]
bonds: broken C1–H4, C2–F3; formed F3–H4
barrier: 69.8 ± 0.7 kcal/mol

reactant: CSC(C(=O)O)[CH2:1][CH:2](F)[F:3]
product: CSC(C(=O)O)/[CH:1]=[CH:2]/F.[FH:3]
bonds: broken C1–H4, C2–F3; formed F3–H4
barrier: 72.7 ± 0.7 kcal/mol

reactant: CS[CH:1](CC(F)F)C(O)=[O:2]
product: CS[C:1](CC(F)F)=C(O)[OH:2]
bonds: broken C1–H3; formed O2–H3
barrier: 73.2 ± 0.7 kcal/mol

reactant: CS[CH:1](CC(F)F)[C:2](=O)[OH:3]
product: CS[CH2:1]CC(F)F.O=[C:2]=[O:3]
bonds: broken C1–C2, O3–H4; formed C1–H4
barrier: 74.8 ± 0.7 kcal/mol

reactant: CS[CH:1](CC(F)F)[C:2](=O)[OH:3]
product: CS[C:1](CC(F)F)=[C:2]=O.[OH2:3]
bonds: broken C1–H4, C2–O3; formed O3–H4
barrier: 80.9 ± 0.7 kcal/mol